Easiest reactions found, calculated (gas phase, electronic energies; products apart, ions in contact; closed-shell steps only; from a machine-learned potential)

{
 "reactant": "CSC(C)(S)C1=CCCO1",
 "reactions_kj_mol": [
  {
   "product": "CC(=S)C1=CCCO1.CS",
   "reaction_energy": 70,
   "barrier": 170,
   "error": 3,
   "type": "loss of methanethiol"
  },
  {
   "product": "C/C(S)=C1\\CCCO1.C=S",
   "reaction_energy": 99,
   "barrier": 173,
   "error": 3
  },
  {
   "product": "CS[C@@]1(C)S[C@@]12CCCO2",
   "reaction_energy": -17,
   "barrier": 175,
   "error": 3
  },
  {
   "product": "CSC(C)(S)C(=O)C1CC1",
   "reaction_energy": 3,
   "barrier": 238,
   "error": 3,
   "type": "[1,3] shift of a group"
  },
  {
   "product": "C1=COCC1.CSC(C)=S",
   "reaction_energy": 58,
   "barrier": 336,
   "error": 3
  }
 ]
}

* * *

{
 "reactant": "CC(C)([OH2+])c1ccc(C(F)(F)F)cc1",
 "reactions_kj_mol": [
  {
   "product": "C.CC(=[OH+])c1ccc(C(F)(F)F)cc1",
   "reaction_energy": -10,
   "barrier": 234,
   "error": 4,
   "type": "loss of methane"
  },
  {
   "product": "CC(C)=[OH+].FC(F)(F)c1ccccc1",
   "reaction_energy": 36,
   "barrier": 427,
   "error": 9
  }
 ]
}

* * *

{
 "reactant": "COC(F)(C=O)[Si](C)(C)O",
 "reactions_kj_mol": [
  {
   "product": "COC(=C=O)[Si](C)(C)O.F",
   "reaction_energy": 65,
   "barrier": 229,
   "error": 3,
   "type": "loss of hydrogen fluoride"
  },
  {
   "product": "COC(F)=C=O.C[SiH](C)O",
   "reaction_energy": 212,
   "barrier": 232,
   "error": 3
  },
  {
   "product": "CO[C@@]1(F)[C@H](O)O[Si]1(C)C",
   "reaction_energy": 46,
   "barrier": 234,
   "error": 3
  },
  {
   "product": "C=O.C[Si](C)(O)/C(F)=C\\O",
   "reaction_energy": 78,
   "barrier": 248,
   "error": 3,
   "type": "loss of formaldehyde"
  },
  {
   "product": "C.COC(F)(C=O)[Si](C)=O",
   "reaction_energy": 194,
   "barrier": 300,
   "error": 3,
   "type": "loss of methane"
  },
  {
   "product": "CF.C[Si](C)(O)C(=O)C=O",
   "reaction_energy": 48,
   "barrier": 330,
   "error": 3,
   "type": "loss of fluoromethane"
  }
 ]
}

* * *

{
 "reactant": "C[C@@]12CCC[C@@H]1CO2",
 "reactions_kj_mol": [
  {
   "product": "C=C1CCCC1CO",
   "reaction_energy": -8,
   "barrier": 257,
   "error": 1
  },
  {
   "product": "C=CCCCC(C)=O",
   "reaction_energy": -8,
   "barrier": 260,
   "error": 1
  },
  {
   "product": "C=O.CC1=CCCC1",
   "reaction_energy": 64,
   "barrier": 261,
   "error": 1,
   "type": "retro-[2+2] cycloaddition"
  },
  {
   "product": "CC1=C(CO)CCC1",
   "reaction_energy": -22,
   "barrier": 432,
   "error": 1
  },
  {
   "product": "C=C1OCC1CCC",
   "reaction_energy": 78,
   "barrier": 475,
   "error": 2
  }
 ]
}

* * *

{
 "reactant": "CB1C(=N)CC1(O)C#N",
 "reactions_kj_mol": [
  {
   "product": "CB1N=C=C(O)CC1=N",
   "reaction_energy": 31,
   "barrier": 64,
   "error": 3,
   "type": "[1,3] shift of a group"
  },
  {
   "product": "C=BC(=N)CC(O)=C=N",
   "reaction_energy": 189,
   "barrier": 256,
   "error": 3
  }
 ]
}

* * *

{
 "reactant": "CC(C)([OH2+])CF",
 "reactions_kj_mol": [
  {
   "product": "CC(C[OH2+])CF",
   "reaction_energy": 6,
   "barrier": 113,
   "error": 2
  },
  {
   "product": "CC(=[OH+])C(C)F.[H][H]",
   "reaction_energy": 75,
   "barrier": 264,
   "error": 2,
   "type": "loss of hydrogen"
  }
 ]
}

* * *

{
 "reactant": "CC1=C(Br)C1N=O",
 "reactions_kj_mol": [
  {
   "product": "Cc1oncc1Br",
   "reaction_energy": -301,
   "barrier": 110,
   "error": 9,
   "type": "[1,3] shift of a group"
  },
  {
   "product": "CC1(N=O)C=C1Br",
   "reaction_energy": 13,
   "barrier": 143,
   "error": 2,
   "type": "[1,3] shift of a group"
  },
  {
   "product": "C=C=C(Br)/C=N/O",
   "reaction_energy": -112,
   "barrier": 184,
   "error": 2
  },
  {
   "product": "C=C1[C@@H]2N(O)[C@]12Br",
   "reaction_energy": 63,
   "barrier": 211,
   "error": 2
  }
 ]
}

* * *

{
 "reactant": "CP(C)C(C)(C)[OH2+]",
 "reactions_kj_mol": [
  {
   "product": "C[C+](C)P(C)C.O",
   "reaction_energy": -59,
   "barrier": 12,
   "error": 2,
   "type": "dissociation"
  }
 ]
}